Addition, calculated (gas phase, electronic energies; relative to separate molecules; closed-shell steps only)

(barrier, reaction energy; kcal/mol)
C/C(N)=N\[SiH3].C=C(F)OC | CO[C@@H](F)C[C@](C)(N)N=[SiH2] | 51.6 ± 0.7 | 7.5 ± 0.7
C#CC(O)=S.N/N=C1\N=NO1 | OC([S-])=C=C[NH2+]/N=C1\N=NO1 | 25.1 ± 0.8 | 23.9 ± 0.8
C=C(N)SC.C=C1O[C@@H]2S[C@H]12 | C=C1O[C@@H]2S[C@]12C[C@@H](N)SC | 90.7 ± 0.8 | -24.0 ± 0.8
C1=NC2CN2N1.Cc1ccc[nH]1 | C[C@@H]1NC=C[C@H]1[C@H]1N=C2CN2N1 | 79.5 ± 0.9 | 36.5 ± 0.8
C=C/N=C\F.C=CCC(C)Cl | C=C(C[C@@H](C)Cl)[C@@H](F)/N=C/C | 66.1 ± 0.8 | -24.0 ± 0.8
C=C=C(F)OC.ClC1COC=N1 | C=C([C@@H](F)OC)[C@H]1N=C(Cl)CO1 | 35.7 ± 2.2 | -39.3 ± 0.8
C#CC=C=NC.CSC=C=S | C[N+]#CC=C=C/C([S-])=C/SC | 15.6 ± 0.8 | 1.6 ± 2.1
C=C1CC1(S)S.OCC1CCS1 | SC1(S)C[C@@H]1COC[C@@H]1CCS1 | 52.0 ± 0.8 | -23.9 ± 0.8
BrCC1NCS1.C=C(F)NO | ON[C@@H](F)CN1CS[C@H]1CBr | 91.2 ± 0.9 | -24.1 ± 0.8
NC1N=N1.S=C1CCCS1 | NC1=NN1C1(S)CCCS1 | 39.7 ± 0.7 | -4.3 ± 0.7
CC1(NO)CC1.O/N=C\S | CC1(N(O)C(S)NO)CC1 | 47.0 ± 0.7 | -5.0 ± 0.7
C=CC1=CC=NO1.CC1=C(N)C1=S | C[C@@H](c1ccno1)[C@@]1(C)C(=N)C1=S | 44.8 ± 0.9 | -4.1 ± 0.9
B/C=C(\Br)NO.C#CC1CC=N1 | B[C@@H](C(=C)[C@H]1CC=N1)/C(Br)=N\O | 29.3 ± 0.8 | -41.3 ± 0.8
CO[Si]1(O)CC1.O=CB(O)CF | CO[Si]1(OC(O)B(O)CF)CC1 | 36.9 ± 0.9 | -11.5 ± 0.9
C/C=C(/C)PN.CC1=NCPN1 | C/C=C(/C)P(N)N1CPNC1C | 49.7 ± 0.8 | -17.5 ± 0.8